Calculated reaction path (electronic energies, gas phase; ±3 kJ/mol)

C[C@@H]1SC2=C[C@H](C[SiH3])[C@H]21 → CC1C=C(/C=C/C[SiH3])S1 (ring opening)

Start (Å)
C 3.0 0.3 1.5
C 1.6 0.8 1.3
S 0.6 1.0 2.9
C -0.5 0.4 1.6
C -1.4 0.6 0.7
C -0.5 0.2 -0.4
C -0.9 -1.0 -1.3
Si -2.4 -0.6 -2.4
C 0.5 -0.1 0.7
H 3.6 1.0 2.1
H 3.5 0.2 0.5
H 3.0 -0.6 2.0
H 1.5 1.8 0.8
H -2.4 1.2 0.7
H -0.2 1.0 -1.0
H -1.2 -1.9 -0.7
H -0.1 -1.3 -2.0
H -2.2 0.6 -3.2
H -2.8 -1.7 -3.3
H -3.6 -0.3 -1.5
H 0.9 -1.2 0.8

Saddle point (Å), 81 kJ/mol above the start
C 3.1 0.2 1.9
C 1.9 0.9 1.4
S 0.6 1.4 2.6
C -0.3 0.5 1.4
C -1.4 0.3 0.6
C -0.7 0.1 -0.7
C -1.2 -0.9 -1.7
Si -2.8 -0.3 -2.4
C 0.9 -0.0 0.7
H 3.7 0.8 2.5
H 3.8 -0.2 1.1
H 2.8 -0.7 2.5
H 2.2 1.7 0.8
H -2.4 0.3 0.9
H -0.2 1.0 -1.1
H -1.3 -1.9 -1.2
H -0.4 -1.0 -2.5
H -2.6 0.9 -3.1
H -3.3 -1.3 -3.4
H -3.8 -0.2 -1.4
H 1.1 -1.1 0.5

Product (Å), -130 kJ/mol from the start
C 3.3 0.5 2.5
C 2.3 1.1 1.6
S 0.5 1.1 2.3
C 0.4 0.2 0.8
C -0.8 -0.4 0.3
C -0.9 -0.6 -1.1
C -2.1 -1.2 -1.7
Si -3.3 0.1 -2.5
C 1.7 0.3 0.5
H 3.5 1.0 3.4
H 4.2 0.4 1.9
H 3.0 -0.5 2.8
H 2.5 2.1 1.3
H -1.5 -0.7 0.9
H -0.2 -0.2 -1.7
H -2.7 -1.8 -0.9
H -1.8 -1.9 -2.5
H -2.5 0.9 -3.4
H -4.4 -0.6 -3.2
H -3.8 1.0 -1.4
H 2.3 -0.1 -0.4

Bond lengths, start to saddle to product (Å; atoms in order): C6–C9 1.57, 2.09, 3.19


C=C(OC)/C(N)=C(/C)N → CO/C(C)=C(\N)C(C)=N ([1,5] hydrogen shift)

Start (Å)
C -1.1 -0.4 1.6
C 0.1 -0.1 0.9
O 1.2 0.4 1.5
C 1.2 0.6 2.9
C 0.3 -0.3 -0.5
N 1.6 -0.9 -0.9
C -0.6 0.1 -1.5
C -0.3 -0.1 -2.9
N -1.8 0.6 -1.2
H -1.2 -0.2 2.6
H -1.9 -0.8 1.0
H 2.1 0.9 3.2
H 0.4 1.3 3.2
H 0.9 -0.4 3.4
H 1.6 -1.8 -0.7
H 2.3 -0.4 -0.4
H 0.7 -0.4 -3.1
H -1.0 -0.8 -3.3
H -0.5 0.9 -3.5
H -1.9 1.0 -0.3
H -2.2 1.2 -1.9

Saddle point (Å), 109 kJ/mol above the start
C -1.2 0.3 1.4
C 0.1 -0.1 0.8
O 1.2 0.1 1.5
C 1.1 0.3 2.9
C 0.3 -0.4 -0.5
N 1.6 -0.7 -1.0
C -0.6 -0.0 -1.5
C -0.2 0.1 -2.9
N -1.9 0.3 -1.1
H -1.2 0.8 2.3
H -1.9 -0.6 1.3
H 2.1 0.2 3.3
H 0.8 1.3 3.2
H 0.5 -0.4 3.4
H 1.7 -1.7 -1.3
H 2.3 -0.7 -0.2
H 0.8 0.3 -3.0
H -0.4 -0.9 -3.4
H -0.9 0.8 -3.4
H -1.8 0.6 0.2
H -2.4 0.8 -1.8

Product (Å), -5 kJ/mol from the start
C -1.1 0.6 1.4
C 0.1 -0.0 0.8
O 1.1 -0.4 1.6
C 1.1 -0.1 3.0
C 0.3 -0.3 -0.5
N 1.5 -0.7 -1.0
C -0.7 0.0 -1.6
C -0.2 0.4 -2.9
N -2.0 -0.0 -1.3
H -0.8 1.4 2.1
H -1.7 -0.1 2.0
H 2.0 -0.6 3.4
H 1.1 0.9 3.2
H 0.2 -0.6 3.4
H 1.5 -1.5 -1.6
H 2.1 -0.9 -0.2
H 0.6 1.1 -2.8
H 0.3 -0.5 -3.4
H -1.0 0.7 -3.6
H -1.8 0.9 0.7
H -2.5 0.2 -2.2

Changing bonds at start, saddle and product (Å; atoms numbered as listed): N9–H20 1.01, 1.29, 2.25; C1–H20 2.41, 1.39, 1.08


NCC/C=N/CN → C=CNCN.C=N

Start (Å)
N -1.2 -1.2 1.6
C -0.5 -0.1 2.2
C -0.4 1.1 1.3
C 0.5 0.8 0.2
N 0.0 0.6 -1.0
C 1.0 0.2 -2.0
N 0.6 -1.2 -2.4
H -2.2 -1.0 1.4
H -0.8 -1.5 0.8
H 0.5 -0.4 2.5
H -1.1 0.2 3.1
H 0.0 2.0 1.9
H -1.4 1.5 0.9
H 1.6 0.7 0.4
H 2.0 0.1 -1.6
H 0.9 0.9 -2.8
H 1.2 -1.5 -3.2
H -0.3 -1.2 -2.8

Saddle point (Å), 195 kJ/mol above the start
N -0.6 -1.2 1.3
C -0.4 -0.2 2.2
C -0.2 1.6 1.2
C 0.4 1.2 0.1
N -0.2 0.3 -0.7
C 0.6 -0.4 -1.7
N -0.2 -1.4 -2.4
H -0.7 -0.5 0.1
H 0.2 -1.7 1.1
H 0.5 -0.2 2.8
H -1.3 0.2 2.7
H 0.3 2.3 1.9
H -1.3 1.7 1.2
H 1.5 1.4 -0.1
H 1.5 -0.9 -1.3
H 1.0 0.4 -2.4
H 0.3 -1.8 -3.1
H -1.0 -0.9 -2.8

Product (Å), 86 kJ/mol from the start
N -0.9 -1.5 1.4
C -0.4 -1.4 2.5
C -0.5 2.3 0.9
C 0.0 1.8 -0.2
N -0.2 0.5 -0.8
C 0.9 -0.1 -1.5
N 0.4 -1.2 -2.2
H -0.6 -0.1 -0.2
H -1.1 -2.5 1.1
H -0.2 -2.3 3.2
H -0.2 -0.4 2.9
H -0.4 3.3 1.2
H -1.2 1.6 1.5
H 0.7 2.4 -0.8
H 1.7 -0.4 -0.8
H 1.4 0.7 -2.1
H 1.2 -1.7 -2.7
H -0.2 -0.9 -2.9

Changing bonds at start, saddle and product (Å; atoms numbered as listed): N1–H8 1.01, 1.36, 2.10; C2–C3 1.54, 2.05, 4.04; N5–H8 3.57, 1.20, 1.02